Easiest reactions found, calculated (electronic energies, gas phase; products apart, ions in contact; from a machine-learned potential)

product, reaction energy, barrier (kcal/mol)

COC(N=O)N1NN1O
CO/C=N/[NH+]=N\O.[N-]=O	-8.8 ± 2.1	26.9 ± 0.7
COC(N=O)/[N+]([NH-])=N\O	-14.5 ± 0.7	35.0 ± 2.1
COC(N=O)NNN=O	-36.1 ± 0.6	40.0 ± 0.7
C=O.O/N=C/N1NN1O	-1.0 ± 0.6	44.7 ± 0.6